Loss of acetaldehyde, calculated (gas phase, no zero-point energy; products apart; closed-shell steps only)

barrier, reaction energy in kJ/mol
CC(=O)N/C=C\S → CC=O.N=CC=S: 274 ± 9, +170 ± 2
C=CON(C)[SiH2]C=S → C/N=[SiH]/C=S.CC=O: 152 ± 9, -48 ± 2
CCC1(C(C)(C)N)OCCO1 → CC=O.CCC(=O)C(C)(C)N: 357 ± 3, +21 ± 3
CCOC(=N)C#CS → CC=O.N=C=C=CS: 246 ± 2, +93 ± 2
CCO[C@H](O)O[C@H](C)O → CC=O.CCOC(O)O: 205 ± 2, +57 ± 2
C=C=NC(C)OC(C)=O → CC(=O)CC#N.CC=O: 151 ± 3, -2 ± 3
CCO[C@]1(N=O)CC[C@@H]1C → CC1CC/C1=N\O.CC=O: 194 ± 3, -28 ± 3
CCO[SiH2]CC(C)=C(C)C → CC(C)=C(C)C[SiH3].CC=O: 325 ± 3, +182 ± 3
C=CO[C@H]1[SiH2][C@@H](C)[C@H](C)S1 → CC=O.C[C@@H]1[SiH]=CS[C@H]1C: 216 ± 3, +104 ± 3
C[C@@H](C(=N)S)[C@H](C)O → CC=O.CCC(=N)S: 380 ± 2, +72 ± 2
CC(O)N1BC1 → B=NC.CC=O: 197 ± 2, -26 ± 2
C/C(=N\Br)NC(C)OS → CC(=N)N(S)Br.CC=O: 191 ± 3, +75 ± 3